Loss of ethylene: 10 computed examples (gas phase, electronic energies; products apart, ions in contact; closed-shell steps only; from a machine-learned potential)

(reaction energy, barrier; eV)
CCOC#CBr | C=C.O=C=CBr | -0.58 ± 0.02 | 1.45 ± 0.02
N#CCC[O-] | C=C.N#C[O-] | -0.75 ± 0.02 | 1.76 ± 0.02
CCC(=S)C(O)CC | C=C.CC/C(S)=C/O | +1.21 ± 0.02 | 2.04 ± 0.02
C#C[C@](C)(CC)[C@H](C)[C@H](C)Cl | C=C.C=C=C(C)[C@H](C)[C@H](C)Cl | +0.92 ± 0.03 | 2.43 ± 0.03
C=CO/C(=C\C)P(C)C | C=C.C=CC(=O)P(C)C | +0.48 ± 0.03 | 2.73 ± 0.03
C=CC(OCC)[SiH2]CN | C=C.C=CC(O)[SiH2]CN | +0.86 ± 0.03 | 3.05 ± 0.03
CCOC(NC)C(N)N | C=C.CNC(O)C(N)N | +0.70 ± 0.03 | 3.07 ± 0.03
CCNCCBr | C=C.NCCBr | +0.90 ± 0.02 | 3.18 ± 0.02
CC[SiH](F)CC | C=C.CC[SiH2]F | +1.51 ± 0.02 | 3.37 ± 0.02
C=C(C=N)/N=C(\CC)OC | C=C.C=C(C=N)/N=C/OC | +1.37 ± 0.03 | 4.37 ± 0.09